Computed reactions and their energies (electronic energies, gas phase; reactants and products apart; closed-shell steps only; machine-learned potential)

**CC(C)=C(N)C(C)OF**
  CC(C)=C(N)OC(C)F   energy change -328 ± 3 kJ/mol
  CC(=O)C(N)=C(C)C.F   energy change -329 ± 3 kJ/mol  (loss of hydrogen fluoride)

* * *

**CC/C=C(/CCO)OC**
  C=C(CCC)OC.C=O   energy change 67 ± 2 kJ/mol  (loss of formaldehyde)
  C=C/C(=C/CC)OC.O   energy change 41 ± 2 kJ/mol  (loss of water)
  CCC=C=CCO.CO   energy change 127 ± 2 kJ/mol  (loss of methanol)
  C=O.CC/C=C(/C)OC   energy change 81 ± 2 kJ/mol  (loss of formaldehyde)

* * *

**C=C1C[C@@]1(C)[C@H](C)N**
  CC1=C(C)C1.CC=N   energy change 119 ± 2 kJ/mol
  C#CC[C@@H](C)[C@H](C)N   energy change -17 ± 2 kJ/mol
  C.C=C1CC1(C)C=N   energy change 57 ± 2 kJ/mol  (loss of methane)
  C=C1CC1C.CC=N   energy change 84 ± 2 kJ/mol

* * *

**C=C=C1CN=CC1O**
  CC#CC/N=C\C=O   energy change 56 ± 2 kJ/mol
  C=C=C1C=CN=C1.O   energy change 13 ± 2 kJ/mol  (loss of water)
  C=C=C(C=O)CN=C   energy change 31 ± 2 kJ/mol
  C=C=C1CN[C]C1O   energy change 140 ± 2 kJ/mol  ([1,2] hydrogen shift)
  C=C=CC/N=C\C=O   energy change 64 ± 2 kJ/mol
  C1=NCC2=CCOC12   energy change -50 ± 2 kJ/mol

* * *

**N#CC1=C(S)CNC1**
  N=C=C1CNCC1=S   energy change 85 ± 2 kJ/mol  ([1,5] hydrogen shift)
  C=NC/C(S)=C/C#N   energy change 59 ± 2 kJ/mol
  C=NC/C(C#N)=C/S   energy change 65 ± 2 kJ/mol
  N=C=C1CNC=C1S   energy change 105 ± 2 kJ/mol  ([1,5] hydrogen shift)

* * *

**CC1=C2CCOC12**
  C=C1C=C1C.C=O   energy change 72 ± 1 kJ/mol  (retro-[4+2] cycloaddition)

* * *

**O[C@@H]1CNB2C[C@@H]2O1**
  O=CCNB1CC1O   energy change -11 ± 2 kJ/mol
  CNB1CC1OC=O   energy change -66 ± 2 kJ/mol

* * *

**CC1(O)COC=C1Br**
  Cc1cocc1Br.O   energy change -12 ± 2 kJ/mol  (loss of water)
  CC/C(O)=C(/Br)C=O   energy change -35 ± 2 kJ/mol
  C[C@@]12COC[C@]1(Br)O2   energy change 47 ± 2 kJ/mol
  CC(=O)CO/C=C/Br   energy change 36 ± 2 kJ/mol
  C.O=C1COC=C1Br   energy change 23 ± 2 kJ/mol  (loss of methane)
  CO/C=C(/Br)C(C)=O   energy change 39 ± 2 kJ/mol

* * *

**CC/N=C(/OC)ONC**
  C=N.CCNC(=O)OC   energy change -181 ± 3 kJ/mol
  C=N.CC/N=C(\O)OC   energy change -97 ± 3 kJ/mol
  C=C.CNOC(=N)OC   energy change 69 ± 3 kJ/mol  (loss of ethylene)

* * *

**C[C@@H]1S[C@@H]2CN12.Oc1cnco1**
  C[C@@H]1S[C@@H]2CN12.O=C1CN=CO1   energy change -53 ± 4 kJ/mol  (hydrogen shift, carried by another molecule)
  O[C@@]1(C[C@@H]2S[C@@H]3CN23)C=NCO1   energy change -42 ± 4 kJ/mol  (addition)

* * *

**C=CC(C)F.OCC(S)CS**
  C[C@@H](F)[C@@H](C)SC[C@@H](S)CO   energy change -102 ± 3 kJ/mol  (addition)
  C[C@@H](F)CCSC[C@H](S)CO   energy change -98 ± 3 kJ/mol  (addition)
  C[C@@H](F)CCS[C@H](CO)CS   energy change -99 ± 3 kJ/mol  (addition)

* * *

**CNC(C)(N)C(C)=N**
  CC(=N)C(C)=N.CN   energy change 55 ± 2 kJ/mol  (loss of methylamine)
  C/N=C(\C)C(C)=N.N   energy change 36 ± 2 kJ/mol  (loss of ammonia)
  C.CNC(=N)C(C)=N   energy change 7 ± 2 kJ/mol  (loss of methane)
  C.CNC(C)(N)C#N   energy change 29 ± 2 kJ/mol  (loss of methane)